[R]CC(=O)OC(C)=O with formic acid (addition): computed barriers for 7 substituents R (electronic energies, gas phase; relative to separate molecules; lowest routes found; from a machine-learned potential, ±0.5 kcal/mol)

R = methoxy: COCC(=O)OC(C)=O.O=CO → COCC(O)(OC=O)OC(C)=O

R,barrier / kcal/mol,reaction energy / kcal/mol
hydroxymethyl,11,-3
propynyl,12,-5
methoxy,13,-5
methyl,14,-5
cyclobutyl,14,-5
dimethylphosphino,15,-3
dihydroxyboryl,16,-7